Lowest calculated barriers found (gas phase, electronic energies; reactants and products apart; closed-shell steps only)

Start: CC1=C(N)[C@@H](S)[C@@H](O)C(=O)O1

| product | barrier (kJ/mol) | reaction energy (kJ/mol) | kind |
|---|---|---|---|
| CC(=O)[C@H](N)[C@@H](S)C=O.[C-]#[O+] | 244 ± 3 | 61 ± 3 | loss of carbon monoxide |
| CC(=O)/C(N)=C(/S)C(O)C=O | 301 ± 3 | 61 ± 3 |  |

Start: O=CCB(O)S.O[C@@H]1SC[C@H]1S

| product | barrier (kJ/mol) | reaction energy (kJ/mol) | kind |
|---|---|---|---|
| CC=O.OB(S)O[C@@H]1SC[C@H]1S | 175 ± 4 | -100 ± 4 |  |
| CB(O)S.O=CO[C@@H]1SC[C@H]1S | 277 ± 4 | -32 ± 4 |  |

Start: C=CC(S)NC(C)(C)CC

| product | barrier (kJ/mol) | reaction energy (kJ/mol) | kind |
|---|---|---|---|
| C=CC([S-])[NH2+]C(C)(C)CC | 128 ± 3 | 63 ± 3 | [1,3] hydrogen shift |
| C=C.CCC(C)(C)NC=S | 287 ± 3 | 17 ± 3 | loss of ethylene |

Start: N/N=C(/O)N(N)/C=C\F

| product | barrier (kJ/mol) | reaction energy (kJ/mol) | kind |
|---|---|---|---|
| N/N=C/CF.NN=C=O | 156 ± 3 | 13 ± 3 |  |
| NN/C=C\F.NN=C=O | 171 ± 3 | 57 ± 3 |  |

Start: C=C=C(N=O)NO

| product | barrier (kJ/mol) | reaction energy (kJ/mol) | kind |
|---|---|---|---|
| C=C1ON=C1NO | 115 ± 2 | -69 ± 2 | ring closure (ring of 4) |
| C=C(O)C(=N)N=O | 198 ± 2 | -244 ± 2 | [1,3] shift of a group |
| C=C/C(N=O)=N/O | 231 ± 9 | -84 ± 9 | [1,3] hydrogen shift |
| C#CC(=N)N=O.O | 237 ± 2 | -88 ± 2 | loss of water |

Start: CCOC1=CN1.CO/N=C(\C)N

| product | barrier (kJ/mol) | reaction energy (kJ/mol) | kind |
|---|---|---|---|
| CCOC1=N[C@@H]1N(OC)[C@H](C)N | 93 ± 4 | -188 ± 4 | addition |